Easiest reactions found, calculated (gas phase, no zero-point energy; closed-shell steps only)

product, reaction energy, barrier (kJ/mol)

**FC(F)(F)[C@H](Cl)CC[C@H]1CO1**
O=CCCCC(Cl)C(F)(F)F	-84 ± 3	257 ± 9
OC/C=C/CC(Cl)C(F)(F)F	-37 ± 3	261 ± 3
CC(=O)CCC(Cl)C(F)(F)F	-123 ± 3	261 ± 9
OC/C=C\CC(Cl)C(F)(F)F	-35 ± 3	271 ± 3